[R]NC(=O)NCC ([1,3] hydrogen shift): computed barriers for 6 substituents R (gas phase, no zero-point energy; closed-shell steps only; lowest routes found; from a machine-learned potential)

R = bromo: CCNC(=O)NBr → CC[NH2+]/C([O-])=N/Br

| R | barrier (kcal/mol) | reaction energy (kcal/mol) |
|---|---|---|
| bromo | 44.5 ± 0.5 | 24.0 ± 0.5 |
| 4-aminophenyl | 45.2 ± 0.9 | 27.4 ± 0.9 |
| acetoxy | 46.1 ± 0.7 | 24.7 ± 0.7 |
| H | 49.4 ± 0.4 | 29.8 ± 0.4 |
| 2-oxopropyl | 49.7 ± 0.7 | 29.6 ± 0.7 |
| carboxy | 56.7 ± 0.6 | 27.9 ± 0.6 |